Lowest calculated barriers found (electronic energies, gas phase; products apart; ±0.018 eV)

From CCC1NC1=O

| product | reaction energy (eV) | barrier (eV) |
|---|---|---|
| CCC=N.[C-]#[O+] | -0.66 | 1.45 |
| CCC1OC1=N | 0.13 | 1.49 |
| CCCN=C=O | -1.49 | 2.02 |
| CCC1N=C1O | 0.37 | 2.99 |